Calculated reaction path (gas phase, electronic energies; ±0.6 kcal/mol)

O=C(Br)[C@H]1C[C@]12CO2 → O=C1CC(C(=O)Br)C1

13
reactant, positions in Å
O -0.49 -2.68 -1.35
C -0.76 -1.68 -0.77
Br -2.38 -1.60 0.33
C 0.05 -0.45 -0.80
C -0.59 0.95 -0.61
C 0.26 0.38 0.42
C 1.32 0.67 1.35
O 0.06 0.09 1.77
H 0.87 -0.53 -1.50
H -1.66 0.96 -0.43
H -0.20 1.73 -1.24
H 1.48 1.69 1.68
H 2.17 0.00 1.43

13
transition state, 41.4 kcal/mol above the reactant
O -0.22 -2.70 -1.24
C -0.63 -1.66 -0.83
Br -2.29 -1.66 0.27
C -0.07 -0.36 -1.01
C -0.64 0.92 -0.50
C 0.08 0.58 0.74
C 1.45 0.61 1.13
O -0.31 0.19 1.89
H 0.85 -0.33 -1.58
H -1.72 0.95 -0.38
H -0.24 1.79 -1.00
H 1.99 1.54 1.27
H 1.87 -0.31 1.50

13
product, -40.4 kcal/mol relative to the reactant
O 0.32 -1.87 -2.20
C -0.08 -1.39 -1.20
Br -1.51 -2.31 -0.19
C 0.38 -0.12 -0.55
C -0.70 0.95 -0.21
C -0.02 1.08 1.16
C 0.81 -0.18 0.94
O -0.07 1.91 2.02
H 1.17 0.28 -1.19
H -1.69 0.51 -0.11
H -0.74 1.83 -0.83
H 1.88 -0.11 1.16
H 0.37 -1.03 1.47

Changing bonds at start, saddle and product (Å; atoms numbered as listed): C4-C6 1.49, 1.99, 2.13; C7-O8 1.45, 1.96, 2.51; C4-C7 2.74, 2.79, 1.55